Calculated reactions, lowest barriers found (gas phase, no zero-point energy; products apart; from a machine-learned potential, ±0.4 kcal/mol)

C=NSN(C)C

| product | barrier (kcal/mol) | reaction energy (kcal/mol) |
|---|---|---|
| C=NC.CN=S | 43.5 | +31.4 |
| C#N.CN(C)S | 46.7 | +6.4 |
| CCN=S=NC | 67.5 | +3.3 |